Lowest calculated barriers found (gas phase, no zero-point energy; reactants and products apart; closed-shell steps only)

CCC1=C(C)CC(N)(F)C1

| product | barrier (eV) | reaction energy (eV) | kind |
|---|---|---|---|
| CCC1=C(C)CC(=N)C1.F | 1.85 ± 0.03 | 0.66 ± 0.03 | loss of hydrogen fluoride |
| CCC1=C(C)CC(F)=C1.N | 3.20 ± 0.03 | 1.05 ± 0.03 | loss of ammonia |
| C.C=C1CC(N)(F)CC1=C | 3.50 ± 0.09 | 0.99 ± 0.03 | loss of methane |
| CC/C(C)=C(\C)CC(=N)F | 4.29 ± 0.03 | 0.63 ± 0.03 |  |
| CCC(CC(=N)F)=C(C)C | 4.29 ± 0.03 | 0.62 ± 0.03 |  |

C=C(COC)/C(=C\C)C(=N)N

| product | barrier (eV) | reaction energy (eV) | kind |
|---|---|---|---|
| C=C/C(C(=N)N)=C(\C)COC | 1.73 ± 0.03 | -0.07 ± 0.03 | [1,5] hydrogen shift |

CC[C@]1(F)C[C@@H]2ON2C1=S

| product | barrier (eV) | reaction energy (eV) | kind |
|---|---|---|---|
| CCC(F)(CC=O)C1=NS1 | 0.73 ± 0.03 | -0.63 ± 0.03 |  |
| CCC1=CC2ON2C1=S.F | 2.53 ± 0.03 | 0.40 ± 0.03 | loss of hydrogen fluoride |

C/C=C(\CCC)C(C)O

| product | barrier (eV) | reaction energy (eV) | kind |
|---|---|---|---|
| CCCC(CC)C(C)=O | 2.91 ± 0.02 | -0.60 ± 0.02 |  |
| C=C/C(=C/C)CCC.O | 2.93 ± 0.02 | 0.46 ± 0.02 | loss of water |
| CCC[C@]1(CC)O[C@H]1C | 2.93 ± 0.02 | 0.33 ± 0.02 |  |
| C=CC(=C)C(C)O.CC | 3.30 ± 0.09 | 0.95 ± 0.02 | loss of ethane |
| C/C=C\CCC.CC=O | 3.64 ± 0.02 | 0.66 ± 0.02 | loss of acetaldehyde |
| C.C/C=C(/C=O)CCC | 3.76 ± 0.02 | 0.23 ± 0.02 | loss of methane |

CCC(N)OCC(=O)F

| product | barrier (eV) | reaction energy (eV) | kind |
|---|---|---|---|
| CCC=N.O=C(F)CO | 1.93 ± 0.03 | 0.67 ± 0.03 |  |
| CC[C@H]1N[C@](O)(F)CO1 | 2.51 ± 0.03 | -0.01 ± 0.03 |  |
| CCC(N)OC=C=O.F | 2.83 ± 0.03 | 1.73 ± 0.03 | loss of hydrogen fluoride |
| CCC(N)OCF.[C-]#[O+] | 3.28 ± 0.03 | 0.51 ± 0.03 | loss of carbon monoxide |
| CCC(N)O/C=C(/O)F | 3.51 ± 0.03 | 1.13 ± 0.03 | [1,3] hydrogen shift |
| CCC(NC(=O)F)OC | 3.81 ± 0.03 | -0.44 ± 0.03 |  |
| CC.N=COCC(=O)F | 4.63 ± 0.03 | 0.57 ± 0.03 | loss of ethane |

C1C[C@H]2C[C@H]2P1.C=CC1CNO1

| product | barrier (eV) | reaction energy (eV) | kind |
|---|---|---|---|
| C(CP1CC[C@H]2C[C@H]21)[C@@H]1CNO1 | 1.64 ± 0.04 | -1.40 ± 0.04 | addition |

C=C(F)[C@H]1SN(C)C[C@@H]1F

| product | barrier (eV) | reaction energy (eV) | kind |
|---|---|---|---|
| C=C(F)C(=S)C(F)CNC | 2.46 ± 0.03 | 0.14 ± 0.03 |  |
| C=C(F)C1=CCN(C)S1.F | 2.76 ± 0.03 | 0.37 ± 0.03 | loss of hydrogen fluoride |
| C#C[C@H]1SN(C)C[C@@H]1F.F | 3.33 ± 0.03 | 1.21 ± 0.03 | loss of hydrogen fluoride |
| C=C=C1SN(C)CC1F.F | 3.38 ± 0.03 | 1.07 ± 0.03 | loss of hydrogen fluoride |

C/C=C(/S)CBr.CN1CC(Cl)=N1

| product | barrier (eV) | reaction energy (eV) | kind |
|---|---|---|---|
| C=C[C@](S)(CBr)[C@@]1(Cl)CN(C)N1 | 1.56 ± 0.04 | -0.50 ± 0.04 | addition |
| C/C=C(\CBr)SC1(Cl)CN(C)N1 | 1.75 ± 0.04 | -0.54 ± 0.04 | addition |

CSC1CC=NC(C)=N1

| product | barrier (eV) | reaction energy (eV) | kind |
|---|---|---|---|
| CSC1=NC(C)=NCC1 | 1.78 ± 0.03 | -0.42 ± 0.03 | [1,5] hydrogen shift |
| C=C/N=C(C)\N=C/SC | 1.88 ± 0.03 | 0.69 ± 0.03 | ring opening |
| C=S.CC1N=CCC=N1 | 2.05 ± 0.03 | 1.38 ± 0.03 |  |
| CSC1C=CN=C(C)N1 | 2.17 ± 0.03 | -0.21 ± 0.03 | [1,5] hydrogen shift |
| C=C1N=CCC=N1.CS | 2.66 ± 0.03 | 1.03 ± 0.03 | loss of methanethiol |
| CS[C@H]1[C@H]2CN=C(C)N12 | 2.77 ± 0.03 | 0.71 ± 0.03 |  |
| CC1=N[C@H]2CS[C@H](C2)N1 | 2.79 ± 0.03 | -0.87 ± 0.03 |  |

CCc1ccn(Cl)n1

| product | barrier (eV) | reaction energy (eV) | kind |
|---|---|---|---|
| CCC1=CC(Cl)N=N1 | 1.58 ± 0.02 | -0.07 ± 0.02 | [1,5] shift of a group |
| CCc1ccnn1Cl | 2.11 ± 0.02 | -0.04 ± 0.02 | [1,5] shift of a group |
| CCC1=N[NH+](Cl)[C-]=C1 | 3.89 ± 0.02 | 3.03 ± 0.02 | [1,2] hydrogen shift |

CC#CC1(F)[C@H](C)[C@H]1C

| product | barrier (eV) | reaction energy (eV) | kind |
|---|---|---|---|
| C=CC(C)C(F)=C=CC | 1.79 ± 0.03 | -0.09 ± 0.03 |  |
| C=C[C@@H](C)[C@@H](F)C#CC | 2.95 ± 0.09 | -0.21 ± 0.03 |  |
| CC(F)=C=C1[C@H](C)[C@H]1C | 2.99 ± 0.03 | 0.41 ± 0.03 | [1,3] shift of a group |
| CC#CC1=C(C)C1C.F | 3.23 ± 0.03 | 1.25 ± 0.03 | loss of hydrogen fluoride |
| C=C=C=C(F)C(C)CC | 3.30 ± 0.03 | 0.12 ± 0.03 |  |
| C=C=C=C1[C@H](C)[C@H]1C.F | 3.31 ± 0.03 | 1.29 ± 0.03 | loss of hydrogen fluoride |
| CC1=C(F)C12[C@H](C)[C@H]2C | 3.64 ± 0.03 | 1.36 ± 0.03 |  |

B[C@]12CC[C@H]1C2.[SiH3]C#CC=S

| product | barrier (eV) | reaction energy (eV) | kind |
|---|---|---|---|
| [SiH3]C(B[C@@]12CC[C@H]1C2)=C=CS | 1.29 ± 0.03 | -1.40 ± 0.03 | addition |